Lowest calculated barriers found (gas phase, no zero-point energy; reactants and products apart; closed-shell steps only)

From CC1C(O)=C1S.CN1CC(Cl)=N1

| product | barrier (eV) | reaction energy (eV) |
|---|---|---|
| C[C@H]1C(=O)[C@]1(S)[C@]1(Cl)CN(C)N1 | 0.61 ± 0.04 | -1.66 ± 0.04 |
| C[C@H]1C(=S)[C@]1(O)N1[C@H](Cl)CN1C | 1.15 ± 0.04 | -1.29 ± 0.04 |


From C/C(BN)=C\N.OCSC[SiH3]

| product | barrier (eV) | reaction energy (eV) |
|---|---|---|
| C/C=C\N.NBOCSC[SiH3] | 1.41 ± 0.03 | -0.94 ± 0.03 |
| C[C@H](BN)[C@H](N)[C@@H](O)SC[SiH3] | 3.44 ± 0.03 | -0.69 ± 0.03 |


From CO/C(CC(=O)F)=N/N

| product | barrier (eV) | reaction energy (eV) |
|---|---|---|
| COC1=NNC(O)(F)C1 | 1.47 ± 0.03 | -0.02 ± 0.03 |
| CO[C@]1(N=N)C[C@]1(O)F | 2.36 ± 0.03 | 2.08 ± 0.03 |
| CO.NN=C=CC(=O)F | 2.83 ± 0.03 | 1.55 ± 0.03 |
| C=C(N=N)OC.O=CF | 2.97 ± 0.03 | 1.73 ± 0.03 |


From CC(=O)[C@]12CO[C@H]1O2

| product | barrier (eV) | reaction energy (eV) |
|---|---|---|
| C=C(OC=O)C(C)=O | 1.20 ± 0.01 | -1.84 ± 0.01 |
| CC(=O)C1(C=O)CO1 | 2.00 ± 0.01 | -0.82 ± 0.01 |
| CC1=C(OC=O)CO1 | 2.15 ± 0.01 | -0.58 ± 0.01 |


From CC1(F)SCNCN1O

| product | barrier (eV) | reaction energy (eV) |
|---|---|---|
| C=NCN(O)C(C)(F)S | 2.02 ± 0.03 | 0.86 ± 0.03 |
| CC(O)(F)N1CNCS1 | 2.71 ± 0.03 | -1.30 ± 0.03 |
| CC1(F)N=CNCS1.O | 2.77 ± 0.03 | -1.38 ± 0.03 |
| CNCSC(C)(F)N=O | 4.34 ± 0.03 | 1.13 ± 0.03 |


From CCC(N)(F)CCF

| product | barrier (eV) | reaction energy (eV) |
|---|---|---|
| CCC(=N)CCF.F | 1.79 ± 0.02 | 0.71 ± 0.02 |
| CC/C(N)=C/CF.F | 2.01 ± 0.02 | 0.79 ± 0.02 |
| CC/C(N)=C\CF.F | 2.07 ± 0.03 | 0.86 ± 0.02 |
| C=CC(N)(F)CC.F | 2.71 ± 0.03 | 0.61 ± 0.02 |
| CC/C(F)=C\CF.N | 3.18 ± 0.02 | 1.13 ± 0.02 |
| C[CH-]C([NH3+])(F)CCF | 3.66 ± 0.02 | 3.62 ± 0.02 |
| CCC(=N)F.CCF | 4.56 ± 0.02 | 0.76 ± 0.02 |


From C#CCOC=N.O/C=C1\CN1

| product | barrier (eV) | reaction energy (eV) |
|---|---|---|
| C=C(COC=N)C1(C=O)CN1 | 1.12 ± 0.03 | -2.80 ± 0.03 |
| C#CCO.N=CO/C=C1\CN1 | 2.34 ± 0.03 | 0.11 ± 0.03 |


From CCN/C(C)=C/SC(C)=N

| product | barrier (eV) | reaction energy (eV) |
|---|---|---|
| C=C(C=S)NCC.CC=N | 3.00 ± 0.03 | 1.21 ± 0.03 |
| C=C=N.CCN/C(C)=C/S | 3.29 ± 0.03 | 1.76 ± 0.03 |
| C=C=N.CCNC(C)C=S | 3.39 ± 0.03 | 1.96 ± 0.03 |
| C.CCN/C(C)=C/SC#N | 4.65 ± 0.03 | 0.56 ± 0.03 |